Easiest reactions found, calculated (gas phase, no zero-point energy; closed-shell steps only; machine-learned potential, ±3 kJ/mol)

reaction, reaction energy, barrier (kJ/mol)
CC(C)C[SiH2]c1ccccc1>>CC(C)C[Si@H]1[C@H]2C=CC=C[C@H]21  161  402